Calculated barriers (gas phase, no zero-point energy)

{
 "reactant": "C=C1ON1[SiH2]C=N",
 "reactions_kj_mol": [
  {
   "product": "N=C[SiH2]N1CC1=O",
   "barrier": 50,
   "error": 9,
   "type": "[1,3] shift of a group"
  },
  {
   "product": "CC(=O)/N=[SiH]/C=N",
   "barrier": 212,
   "error": 2
  }
 ]
}